Calculated reaction energies (gas phase, no zero-point energy; reactants and products apart; closed-shell steps only; machine-learned potential)

reactant: C=C[C@](C)(O)CC[C@H](C)OC
product: C=CC(=C)CCC(C)OC.O
reaction energy: 44 ± 2 kJ/mol

reactant: C=C[C@](C)(O)CC[C@H](C)OC
product: C=C.COC(C)CCC(C)=O
reaction energy: 44 ± 2 kJ/mol

reactant: C=C[C@](C)(O)CC[C@H](C)OC
product: C.C=CC(=O)CCC(C)OC
reaction energy: 23 ± 2 kJ/mol

reactant: C=C[C@](C)(O)CC[C@H](C)OC
product: C=CC(C)=O.CCC(C)OC
reaction energy: 35 ± 2 kJ/mol

reactant: C=C(N)P(CCC)OC[SiH3]
product: C/C(N)=P/OC[SiH3].C=CC
reaction energy: 92 ± 3 kJ/mol

reactant: C=C(N)P(CCC)OC[SiH3]
product: CCC/P=C(/C)N.O=C[SiH3]
reaction energy: 114 ± 3 kJ/mol

reactant: C=C(N)P(CCC)OC[SiH3]
product: C=C(N[SiH3])P(CCC)OC
reaction energy: -63 ± 3 kJ/mol

reactant: C=C(N)P(CCC)OC[SiH3]
product: CCCP(OC[SiH3])C(C)=N
reaction energy: -12 ± 3 kJ/mol

reactant: O=CC1(CP)CC1
product: PCC1=COCC1
reaction energy: -13 ± 2 kJ/mol

reactant: O=CC1(CP)CC1
product: CCC(=C=O)CP
reaction energy: -7 ± 2 kJ/mol

reactant: O=CC1(CP)CC1
product: C=CC(C=O)CP
reaction energy: -2 ± 2 kJ/mol

reactant: O=CC1(CP)CC1
product: O=C1CCC1CP
reaction energy: -19 ± 2 kJ/mol

reactant: O=CC1(CP)CC1
product: C1CC12COPC2
reaction energy: -53 ± 2 kJ/mol

reactant: O=CC1(CP)CC1
product: OC1PCC12CC2
reaction energy: 42 ± 2 kJ/mol

reactant: N=C1CCN(Br)S1
product: N=C1CCN=S1Br
reaction energy: -9 ± 2 kJ/mol

reactant: N=C1CCN(Br)S1
product: NC1=CCN(Br)S1
reaction energy: 25 ± 2 kJ/mol

reactant: CC1NC=CO1
product: C/C=[NH+]/C=C\[O-]
reaction energy: 45 ± 2 kJ/mol

reactant: CC1NC=CO1
product: C[C@H]1O[C@@H]1C=N
reaction energy: 53 ± 2 kJ/mol

reactant: C#CCN(C)CS
product: C#CC[NH+](C)C[S-]
reaction energy: 83 ± 2 kJ/mol

reactant: C#CCN(C)CS
product: C=C=CS.C=NC
reaction energy: 67 ± 2 kJ/mol

reactant: C#CCN(C)CS
product: C[N+]1(CS)C=[C-]C1
reaction energy: 227 ± 2 kJ/mol

reactant: C#CCN(C)CS
product: C=C1CN(C)CS1
reaction energy: -140 ± 2 kJ/mol

reactant: Cc1ccc(C2C[O+]2CN)cc1
product: CC12C=CC(=C[O+](CN)C1)C=C2
reaction energy: 269 ± 4 kJ/mol

reactant: C=C(C)C=C=N.C=C1C(=N)C1S
product: C=C(C)[C@H](C#N)[C@@]1(C)C(=N)[C@@H]1S
reaction energy: -241 ± 4 kJ/mol

reactant: C=C(C)C=C=N.C=C1C(=N)C1S
product: CC1=CC(=N)C[C@]2(C1)C(=N)[C@@H]2S
reaction energy: -279 ± 4 kJ/mol

reactant: C=C(C)C=C=N.C=C1C(=N)C1S
product: C=C(C)/C=C([NH-])/[NH+]=C1\C(=C)C1S
reaction energy: 0 ± 11 kJ/mol

reactant: C=C(C)C=C=N.C=C1C(=N)C1S
product: C=C1C(=N)[C@H]1SC[C@@H](C)C=C=N
reaction energy: -78 ± 4 kJ/mol